Isomers by computed energy, kJ/mol (electronic energies, gas phase; best shapes found; from a machine-learned potential, ±1.3 kJ/mol)

CC[C+]1CCC(C)C1 < CCC1CCC[C+]1C < CCC1CC[C+](C)C1 < CC[C@H]1[CH+]CC[C@@H]1C ≈ CC[C@H]1[CH+]C[C@H](C)C1 < CCC1CC[CH+]CC1 < [CH2+][C@]1(C)C[C@@H]1CCC
0, 1, 5, 43, 43, 47, 89